[1,5] hydrogen shift, calculated (electronic energies, gas phase; closed-shell steps only; machine-learned potential)

(barrier, reaction energy; kJ/mol)
CC1(N=N)C=C(Cl)NC1 | CC1(N=[NH2+])C=C(Cl)[N-]C1 | 161 ± 3 | +145 ± 9
CC1=CN=C(N=O)C1 | C=C1C=NC(N=O)C1 | 322 ± 9 | +21 ± 9
CC1=C(N)C2=C(N=C1)S2 | CC1=CNC2=C(S2)C1=N | 408 ± 3 | +82 ± 3
O=C(Br)/C=C1/CN1 | O/C(Br)=C\C1=NC1 | 88 ± 2 | +39 ± 2
COC(=C=C=C=S)C1C=CO1 | CO/C(C#CC=S)=C1/C=CO1 | 244 ± 3 | -12 ± 3
C=C=C/C(C)=C(/C)CN | C#C/C=C(\C)C(C)CN | 347 ± 3 | +2 ± 3
OC1=C(C=S)CCO1 | O=C1OCC/C1=C/S | 7 ± 2 | -29 ± 2
C=C1/C(=C(\C)N)C1Br | C=C(N)C1=C(C)C1Br | 176 ± 3 | -7 ± 2
CCCC(=O)c1cc[nH]n1 | CCCC(=O)C1=CCN=N1 | 237 ± 3 | +121 ± 3
CC1=C(C#N)CC1 | C=C1CCC1=C=N | 283 ± 2 | +124 ± 2